Easiest reactions found, calculated (electronic energies, gas phase; reactants and products apart; closed-shell steps only; ±0.03 eV)

CC/C(=C\CNC)CN

| product | reaction energy (eV) | barrier (eV) |
|---|---|---|
| C=CC(CC)CN.C=N | 0.72 | 2.44 |
| CCC1(CN)CCNC1 | -0.69 | 4.39 |
| C=C(CC)CN.C=NC | 0.80 | 4.48 |
| C=N.CC/C=C\CNC | 1.03 | 4.56 |


CC[C@@H]1CC[C@](C)(O)/C1=C\N

| product | reaction energy (eV) | barrier (eV) |
|---|---|---|
| CCC(CC)/C(=C/N)C(C)=O | -0.09 | 3.48 |
| C.CCC1CCC(=O)/C1=C\N | -0.07 | 3.50 |


C=CC[SiH2]C.O=C(Br)N1PS1

| product | reaction energy (eV) | barrier (eV) |
|---|---|---|
| C[SiH2]CC(C)P1SN1C(=O)Br | -1.47 | 0.83 |
| C[SiH2]/C=C/CC(O)(Br)N1PS1 | -0.34 | 1.53 |
| C[SiH2]CC(CBr)C(=O)N1PS1 | -1.08 | 1.97 |
| C[SiH2]/C=C\COC(Br)N1PS1 | 0.24 | 2.10 |


C/C(F)=C1/[C@@H](C)[C@H]1C

| product | reaction energy (eV) | barrier (eV) |
|---|---|---|
| C=C=C1[C@@H](C)[C@H]1C.F | 1.15 | 2.97 |
| C=C/C(=C/C)C(C)F | -0.67 | 3.17 |